[R]CCCl with methylborane: computed barriers for 6 substituents R (gas phase, electronic energies; reactants and products apart; lowest routes found; machine-learned potential, ±2 kJ/mol)

R = oxiranyl: BC.ClCCC1CO1 → CBCl.CCC1CO1

| R | barrier (kJ/mol) | reaction energy (kJ/mol) |
|---|---|---|
| dimethylphosphino | 177 | -164 |
| isopropyl | 189 | -162 |
| tert-butyl | 192 | -164 |
| oxiranyl | 192 | -165 |
| H | 193 | -163 |
| methoxy | 195 | -169 |